Computed reactions, easiest found (gas phase, electronic energies; reactants and products apart; ±3 kJ/mol)

product, barrier, reaction energy (kJ/mol)

Reactions of C=C/C=C/OC.CC(C)CC=C=O
CO[C@@H]1C=CC[C@H](CC(C)C)C1=O	144	-172  ([4+2] cycloaddition)

Reactions of CC/C(F)=C(/CC)COC
C=C(CC)C(F)CC.C=O	212	45  (loss of formaldehyde)
C=C(CC)/C(F)=C/C.CO	275	52  (loss of methanol)
C=C(CC)/C(F)=C\C.CO	292	69  (loss of methanol)
CC=C=C(CC)COC.F	299	103  (loss of hydrogen fluoride)

Reactions of N#CCCC=C=O.O
N#CCCC=C(O)O	146	-56  (addition)
N#CCCCC(=O)O	169	-165  (addition)
N=C(O)CCC=C=O	235	-37  (addition)